Calculated reactions, lowest barriers found (gas phase, electronic energies; reactants and products apart; machine-learned potential, ±0.8 kcal/mol)

Reactant: C/N=C/CCF.FC1NC1=S
Product: CN[C@@H](CCF)SC1=N[C@@H]1F
Barrier: -3.4 kcal/mol
Reaction energy: -21.3 kcal/mol

Reactant: C/N=C/CCF.FC1NC1=S
Product: C=N[C@@H](CCF)[C@@]1(S)N[C@@H]1F
Barrier: 38.6 kcal/mol
Reaction energy: -24.8 kcal/mol

Reactant: CC1=C(CN=O)C(C)NCC1
Product: C=C1CCN[C@@H](C)[C@@]12CN2O
Barrier: 32.7 kcal/mol
Reaction energy: 7.3 kcal/mol

Reactant: CC1=C(CN=O)C(C)NCC1
Product: C=C(C)/C(=C/C)CN=O.C=N
Barrier: 59.1 kcal/mol
Reaction energy: 36.6 kcal/mol

Reactant: CC1=C(CN=O)C(C)NCC1
Product: CC1=C(/C=N/O)C(C)NCC1
Barrier: 61.2 kcal/mol
Reaction energy: -18.7 kcal/mol

Reactant: CC1=C(CN=O)C(C)NCC1
Product: CC1=C(CN=O)C(C)[NH2+]C[CH-]1
Barrier: 64.2 kcal/mol
Reaction energy: 42.3 kcal/mol

Reactant: CC1=C(CN=O)C(C)NCC1
Product: C=C(C)/C(=C\C)CN=O.C=N
Barrier: 66.0 kcal/mol
Reaction energy: 38.3 kcal/mol

Reactant: CC1=C(CN=O)C(C)NCC1
Product: C=N[C@@H](C)[C@H](CN=O)C(=C)C
Barrier: 72.0 kcal/mol
Reaction energy: 18.1 kcal/mol